Computed reactions, easiest found (gas phase, no zero-point energy; reactants and products apart)

Reactant: CS.O=S(=O)(Cl)Cc1ccc(Cl)cc1
Product: CSS(=O)(O)(Cl)Cc1ccc(Cl)cc1
Reaction energy: +34 ± 1 kcal/mol
Barrier: 43 ± 1 kcal/mol

Reactant: CS.O=S(=O)(Cl)Cc1ccc(Cl)cc1
Product: CSC1(Cl)C=CC(CS(=O)(=O)Cl)=CC1
Reaction energy: +10 ± 1 kcal/mol
Barrier: 60 ± 2 kcal/mol

Reactant: CS.O=S(=O)(Cl)Cc1cccs1
Product: CSS(=O)(O)(Cl)Cc1cccs1
Reaction energy: +34 ± 1 kcal/mol
Barrier: 42 ± 1 kcal/mol

Reactant: CS.O=S(=O)(Cl)Cc1cccs1
Product: CSC1CC=C(CS(=O)(=O)Cl)S1
Reaction energy: -4 ± 1 kcal/mol
Barrier: 52 ± 1 kcal/mol

Reactant: CS.CS(=O)(=O)Cl
Product: CSS(C)(=O)(O)Cl
Reaction energy: +36 ± 1 kcal/mol
Barrier: 44 ± 1 kcal/mol

Reactant: CS.CS(=O)(=O)Cl
Product: CS(=O)(O)(Cl)CS
Reaction energy: +43 ± 1 kcal/mol
Barrier: 78 ± 1 kcal/mol

Reactant: CS.O=S(=O)(Cl)CC1CC1
Product: CSS(=O)(=O)CC1CC1.Cl
Reaction energy: -6 ± 1 kcal/mol
Barrier: 38 ± 1 kcal/mol

Reactant: CS.O=S(=O)(Cl)CC1CC1
Product: O=S(O)(Cl)(CS)CC1CC1
Reaction energy: +30 ± 1 kcal/mol
Barrier: 86 ± 1 kcal/mol